Lowest calculated barriers found (gas phase, no zero-point energy; products apart; closed-shell steps only)

C/C(N)=N\C(C)(C)/C(Cl)=N/N

| product | barrier (eV) | reaction energy (eV) |
|---|---|---|
| CC(=N)NC(C)(C)/C(Cl)=N/N | 1.99 ± 0.03 | -0.10 ± 0.03 |
| C=C(N)N=C(C)C.N/N=C\Cl | 2.93 ± 0.03 | 1.26 ± 0.03 |
| C.C=C(N)/N=C(C)\C(Cl)=N\N | 3.35 ± 0.03 | 1.16 ± 0.03 |
| C.CC(C)(N=C=N)/C(Cl)=N/N | 4.15 ± 0.03 | 0.83 ± 0.03 |

C#CO[C@H]1C[C@@H]1CC

| product | barrier (eV) | reaction energy (eV) |
|---|---|---|
| C=C=O.CCC1=CC1 | 1.92 ± 0.01 | 0.19 ± 0.01 |
| C=C=O.CCC1C=C1 | 1.94 ± 0.01 | 0.34 ± 0.01 |
| C=CC(C=C=O)CC | 1.95 ± 0.01 | -2.00 ± 0.01 |
| CC[C@]12C[C]O[C@H]1C2 | 2.55 ± 0.01 | -0.06 ± 0.01 |

CSC(CO)CO

| product | barrier (eV) | reaction energy (eV) |
|---|---|---|
| C=C(CO)SC.O | 2.95 ± 0.02 | 0.46 ± 0.02 |
| CSCC(O)CO | 3.22 ± 0.02 | -0.20 ± 0.02 |
| CSC1(C)CO1.O | 3.65 ± 0.02 | 0.86 ± 0.02 |
| CSC(C=O)CO.[H][H] | 3.97 ± 0.02 | 1.10 ± 0.02 |
| C=O.CSCCO | 4.17 ± 0.02 | 0.83 ± 0.02 |